Calculated reactions, lowest barriers found (electronic energies, gas phase; reactants and products apart; closed-shell steps only; ±0.03 eV)

From CCOC#C/C(Cl)=N\C

| product | reaction energy (eV) | barrier (eV) |
|---|---|---|
| C/N=C(/Cl)C=C=O.C=C | -0.59 | 1.36 |
| C=NC(Cl)=C=COCC | -0.16 | 1.61 |

From CC(N)S[SiH2]C(C)(C)C

| product | reaction energy (eV) | barrier (eV) |
|---|---|---|
| CC(C)(C)[SiH2]S.CC=N | 0.72 | 1.57 |
| CC(C)(C)[SiH3].CC(N)=S | 1.18 | 2.74 |
| C=CS[SiH2]C(C)(C)C.N | 0.78 | 3.27 |
| CC(N)[SiH2]SC(C)(C)C | 0.12 | 3.28 |
| C.CC(C)(C)[SiH2]SC=N | 0.63 | 4.71 |

From CCC(=O)C(N)CP(O)S

| product | reaction energy (eV) | barrier (eV) |
|---|---|---|
| CCC(=O)C(N)CP=S.O | 1.29 | 1.83 |
| CC[C@@]1(O)N[C@@H]1CP(O)S | 1.19 | 2.97 |
| CC.NC1CP(S)OC1=O | 0.25 | 3.33 |
| C/C=C(\O)C(N)CP(O)S | 0.57 | 3.63 |
| CCC(=O)C=N.CP(O)S | 1.09 | 4.78 |

From Cc1ncn[nH]1.OC1BCN=N1

| product | reaction energy (eV) | barrier (eV) |
|---|---|---|
| CC1=N[C@@H](N2N=CB[C@@H]2O)NN1 | 0.00 | 1.52 |

From O=C1NNC(F)O1

| product | reaction energy (eV) | barrier (eV) |
|---|---|---|
| F.O=c1[nH]nco1 | 0.00 | 1.82 |
| O=C(O)N/N=C/F | 0.16 | 1.94 |
| F.[O-]c1n[nH+]co1 | 0.79 | 2.14 |
| OC1=NNC(F)O1 | 0.52 | 2.68 |
| O=CNNC(=O)F | -0.14 | 3.57 |

From C=CON=C=NC(N)OC

| product | reaction energy (eV) | barrier (eV) |
|---|---|---|
| C=CO/N=C\N=C\N.C=O | -0.26 | 1.72 |
| C=CON=C=NC=N.CO | 0.75 | 2.59 |